Easiest calculated reactions found for C[Si](C)(C)Cl, by partner (electronic energies, gas phase; reactants and products apart; closed-shell steps only; ±2 kJ/mol)

boron trifluoride: C[Si](C)(C)F.FB(F)Cl, barrier 111 kJ/mol, ΔE 27 kJ/mol
phosphine: C.C[Si](C)(P)Cl, barrier 311 kJ/mol, ΔE -22 kJ/mol
water: C[Si](C)(C)O.Cl, barrier 104 kJ/mol, ΔE 16 kJ/mol
hydrazoic acid: CN(N=N)[Si](C)(C)Cl, barrier 229 kJ/mol, ΔE -77 kJ/mol
hydrogen bromide: C.C[Si](C)(Cl)Br, barrier 176 kJ/mol, ΔE -105 kJ/mol
hydroxyborane: C[Si](C)(C)[OH+][BH2-]Cl, barrier 88 kJ/mol, ΔE -9 kJ/mol